Computed reactions and their energies (gas phase, electronic energies; from a machine-learned potential, ±0.6 kcal/mol)

{
  "reactant": "CC1C=NC(Cl)=C1O",
  "reactions_kcal_mol": [
    {
      "product": "CC1=C(O)C(Cl)=NC1",
      "reaction_energy": -7.7,
      "type": "[1,5] hydrogen shift"
    },
    {
      "product": "CC1=CN=C(Cl)C1O",
      "reaction_energy": 3.3,
      "type": "[1,5] hydrogen shift"
    },
    {
      "product": "CC1C=C(O)C(Cl)=N1",
      "reaction_energy": -6.4,
      "type": "[1,5] shift of a group"
    },
    {
      "product": "CC1(O)C=CN=C1Cl",
      "reaction_energy": 2.4,
      "type": "[1,5] shift of a group"
    }
  ]
}